Isomers by computed energy, kcal/mol (gas phase, no zero-point energy; best shapes found; from a machine-learned potential, ±0.8 kcal/mol)

N/C=C/C(N)=C/SCC(=O)Br  0.0
N/C=C\C(N)=C/SCC(=O)Br  3.0
NC1=C[C@]2(N)[C@H]1SC[C@@]2(O)Br  6.8
NC1=C[C@@H](N)[C@@H]1SCC(=O)Br  12.9
N=C=CC(N)CSCC(=O)Br  17.8
NC1=C[C@@H](N)[C@@H]1S/C=C(/O)Br  33.6

C/C(Cl)=C1/COC(C)O1  0.0
C=CO/C(CO)=C(\C)Cl  21.3
C=CO[C@@]1([C@@H](C)Cl)CO1  28.6